Computed reactions, easiest found (gas phase, electronic energies; products apart; closed-shell steps only)

product, reaction energy, barrier (kJ/mol)

**C=CC(C)(N)OC(=O)O**
C=CC(C)=N.O=C(O)O	+45 ± 3	57 ± 3
C=CC(=C)N.O=C(O)O	+58 ± 3	108 ± 3
C=CC(C)(N)O.O=C=O	-5 ± 3	172 ± 3
C[C@@H]1OC(=O)O[C@]1(C)N	-56 ± 3	243 ± 3
C[C@@H]1OC(=O)O[C@@]1(C)N	-56 ± 3	260 ± 3
**C=C(OC#CC)C(C)S**
C=C1O[C][C@@H](C)S[C@H]1C	+35 ± 3	176 ± 3
C=C1O[C][C@@H](C)S[C@@H]1C	+38 ± 3	177 ± 3
C#CC(C)S.CC=C=O	+15 ± 3	199 ± 3
C=C=C(C)S.CC=C=O	-1 ± 3	200 ± 3
C=C(C(C)=C=O)C(C)S	-163 ± 3	247 ± 3
**O/C=C1/COCOO1**
O=C1COCOC1O	-280 ± 1	23 ± 1
O=COCC(=O)CO	-334 ± 1	40 ± 1
**CON1CNC1S**
CON(C=S)CN	-88 ± 2	134 ± 2
CON1C=NC1.S	+73 ± 2	178 ± 2
**CC(C)(F)CCO**
C=C(C)CCO.F	+73 ± 2	244 ± 2
CC(C)=CCO.F	+76 ± 2	244 ± 2
C=CC(C)(C)F.O	+56 ± 2	294 ± 2
CC(C)(F)CC=O.[H][H]	+105 ± 2	389 ± 2
C=O.CC(C)(C)F	+76 ± 2	402 ± 2
CC(O)C(C)(C)F	-16 ± 2	431 ± 2
C=C(C)F.CCO	+112 ± 2	494 ± 2
**C=CC1SCOC1=C=C=S**
S=C=C1C[C@@H]2[C@H]3SCO[C@@]123	+66 ± 3	148 ± 3
S=C1C#COCS/C=C/C1	+94 ± 3	180 ± 3
C=CC1=C(C#CS)OCS1	+19 ± 3	238 ± 3
C#C.S=C=CC1=CSCO1	+143 ± 3	289 ± 3
C1#C[C@@H]2OCS[C@H]2C=CS1	+73 ± 3	335 ± 3
C=C1[C@@H]2SCO[C@]12C#CS	+135 ± 3	340 ± 3